Calculated reaction path (electronic energies, gas phase; ±0.5 kcal/mol)

CNCC(N)ON → CNCC=N.NO

18
reactant, positions in Å
C -1.54 0.36 -2.16
N -0.69 -0.40 -1.28
C -0.23 0.38 -0.14
C 0.73 -0.44 0.69
N 1.93 -0.67 -0.06
O 1.07 0.23 1.91
N 0.04 0.19 2.89
H -1.08 1.29 -2.53
H -2.46 0.63 -1.64
H -1.82 -0.25 -3.02
H 0.13 -0.74 -1.77
H 0.27 1.32 -0.43
H -1.11 0.65 0.46
H 0.28 -1.40 0.94
H 2.56 -1.27 0.45
H 2.41 0.21 -0.22
H -0.20 -0.79 3.00
H -0.77 0.64 2.48

18
transition state, 53 kcal/mol above the reactant
C -1.68 0.38 -2.62
N -0.78 -0.43 -1.81
C -0.23 0.33 -0.69
C 0.59 -0.55 0.18
N 1.88 -0.41 0.35
O 0.91 -0.15 2.38
N 0.69 -0.19 3.76
H -1.24 1.31 -2.97
H -2.56 0.63 -2.02
H -2.01 -0.20 -3.48
H -0.02 -0.77 -2.39
H 0.37 1.20 -1.00
H -1.07 0.71 -0.10
H 0.13 -1.45 0.57
H 2.03 -0.53 1.43
H 2.25 0.47 -0.00
H 0.14 -1.01 3.97
H 0.13 0.62 4.00

18
product, 10 kcal/mol relative to the reactant
C -1.46 0.25 -3.27
N -1.00 -0.27 -1.99
C -0.75 0.78 -1.02
C -0.37 0.18 0.30
N 0.69 0.42 0.96
O 0.88 -0.87 3.50
N 2.27 -1.10 3.79
H -0.79 1.01 -3.70
H -2.44 0.71 -3.14
H -1.56 -0.56 -3.98
H -0.15 -0.81 -2.13
H 0.02 1.50 -1.34
H -1.68 1.34 -0.89
H -1.08 -0.53 0.71
H 0.92 -0.40 2.65
H 1.28 1.09 0.47
H 2.32 -2.11 3.94
H 2.41 -0.69 4.71

Bond lengths, start to saddle to product (Å; atoms in order): C4–O6 1.44, 2.26, 3.60; N5–H15 1.01, 1.10, 1.90; O6–H15 2.57, 1.51, 0.97